Isomers, calculated energies in kcal/mol (gas phase, no zero-point energy; best shapes found; ±0.5 kcal/mol)

isomer,energy
CCCC[Se](C)=O,0.0
[CH2-][Se+](O)CCCC,19.3
CCC[CH-][Se+](C)O,19.8
[CH2-][Se+](C)OCCC,27.9

isomer,energy
C/N=C(\C)[Si@@H]1O[C@H](Br)C[C@H]1C,0.0
C=C(C)[SiH](OCBr)/C(C)=N/C,18.5
C=C(C)/[Si](OCBr)=C(\C)NC,40.8

isomer,energy
C=CNC(Cl)C(C)=O,0.0
C[C@H]1C=N[C@@H](Cl)CO1,5.3
C[C@@H]1OCC=N[C@@H]1Cl,5.4
CCC(Cl)/N=C\C=O,13.4
C/C=C(Cl)\N=C/CO,19.0

isomer,energy
C=C/C(Br)=N/O,0.0
C=C/C(Br)=[NH+]/[O-],13.2
ON1CC=C1Br,27.2
C=C=C(Br)NO,32.5